Easiest reactions found, calculated (gas phase, electronic energies; relative to separate molecules; products apart, ions in contact; machine-learned potential)

# CNCC(=S)CF
→ C=C(S)CF.C=N: energy change 76 ± 2 kJ/mol   activation energy 203 ± 2 kJ/mol
→ CN/C=C(/S)CF: energy change -14 ± 2 kJ/mol   activation energy 236 ± 2 kJ/mol  ([1,3] hydrogen shift)
→ CNC/C(S)=C\F: energy change 6 ± 2 kJ/mol   activation energy 245 ± 2 kJ/mol  ([1,3] hydrogen shift)
→ C=C(CF)SNC: energy change 27 ± 2 kJ/mol   activation energy 268 ± 9 kJ/mol  ([1,3] shift of a group)

---

# CC(=N)S.CCO
→ CC(N)=S.CCO: energy change -42 ± 2 kJ/mol   activation energy 148 ± 2 kJ/mol  (hydrogen shift, carried by another molecule)
→ CCOC(C)(N)S: energy change -51 ± 2 kJ/mol   activation energy 174 ± 2 kJ/mol  (addition)

---

# CC(=N)Cl.CNC
→ CC#N.C[NH2+]C.[Cl-]: energy change -98 ± 2 kJ/mol   activation energy 15 ± 2 kJ/mol  (loss of chloride)
→ CC(=N)N(C)C.Cl: energy change -38 ± 2 kJ/mol   activation energy 72 ± 2 kJ/mol
→ C=C=N.C[NH2+]C.[Cl-]: energy change 40 ± 2 kJ/mol   activation energy 173 ± 2 kJ/mol  (loss of chloride)

---

# CC(=N)F
→ CC#N.F: energy change 14 ± 1 kJ/mol   activation energy 211 ± 1 kJ/mol  (loss of hydrogen fluoride)
→ C=C=N.F: energy change 131 ± 1 kJ/mol   activation energy 261 ± 1 kJ/mol  (loss of hydrogen fluoride)
→ C=C(N)F: energy change 48 ± 1 kJ/mol   activation energy 309 ± 1 kJ/mol  ([1,3] hydrogen shift)
→ C.N#CF: energy change 148 ± 1 kJ/mol   activation energy 455 ± 1 kJ/mol  (loss of methane)
→ CF.[C-]#[NH+]: energy change 170 ± 1 kJ/mol   activation energy 468 ± 1 kJ/mol  (loss of fluoromethane)